Computed reactions, easiest found (electronic energies, gas phase; products apart; closed-shell steps only; from a machine-learned potential)

{"reactant": "O=CN(CCc1ccccc1)COC(F)(F)F", "reactions_kcal_mol": [{"product": "C=Cc1ccccc1.O/C=N/COC(F)(F)F", "reaction_energy": 32.1, "barrier": 91.0, "error": 1.2}]}

* * *

{"reactant": "CC#CCN(C=O)COc1ccccc1", "reactions_kcal_mol": [{"product": "C=C=CC.O=C/N=C/Oc1ccccc1", "reaction_energy": 21.4, "barrier": 60.1, "error": 1.1}, {"product": "CC1=C=CN(COc2ccccc2)CO1", "reaction_energy": 39.2, "barrier": 94.7, "error": 1.1}, {"product": "CC#CCN(C=O)C=O.c1ccccc1", "reaction_energy": -1.6, "barrier": 97.7, "error": 1.1}]}

* * *

{"reactant": "C#CCCN(C=O)CC1CC1", "reactions_kcal_mol": [{"product": "C#CCCN(C=O)C/C=C/C", "reaction_energy": -7.9, "barrier": 71.0, "error": 2.1}, {"product": "C#CCCN(C=O)CCC=C", "reaction_energy": -5.0, "barrier": 71.9, "error": 2.1}, {"product": "C#CCCN(C=O)CC(=C)C", "reaction_energy": -9.7, "barrier": 72.0, "error": 2.1}, {"product": "C#CCC/N=C/O.C=C1CC1", "reaction_energy": 41.9, "barrier": 73.8, "error": 0.8}, {"product": "C1=CCN(CC2CC2)COC=1", "reaction_energy": 33.2, "barrier": 80.1, "error": 0.8}, {"product": "C#CCC/N=C/C1CC1.C=O", "reaction_energy": 36.9, "barrier": 90.1, "error": 0.8, "type": "loss of formaldehyde"}]}

* * *

{"reactant": "CN(C=O)C[N+](=O)[O-]", "reactions_kcal_mol": [{"product": "C=NC.O=CON=O", "reaction_energy": 28.0, "barrier": 42.7, "error": 0.6}, {"product": "CN(C=O)CON=O", "reaction_energy": 0.2, "barrier": 49.6, "error": 0.6, "type": "[1,2] shift of a group"}, {"product": "CN(C=O)/C=[N+](\\[O-])O", "reaction_energy": 16.2, "barrier": 66.2, "error": 0.6, "type": "[1,3] hydrogen shift"}, {"product": "C=NC=O.CON=O", "reaction_energy": 33.5, "barrier": 91.4, "error": 0.6}]}

* * *

{"reactant": "CN(C=O)Cc1ccc(N)cc1", "reactions_kcal_mol": [{"product": "C=C1C=CC(N)=CC1.C=NC=O", "reaction_energy": 62.0, "barrier": 77.9, "error": 0.8}, {"product": "CN(C=O)CC1=CCC(=N)C=C1", "reaction_energy": 26.4, "barrier": 80.3, "error": 0.8, "type": "hydrogen shift"}, {"product": "CN1CC2=C[C@@H]3O[C@H]1[C@H]2C=C3N", "reaction_energy": 69.9, "barrier": 82.5, "error": 0.9}]}

* * *

{"reactant": "CC(=O)CN(C=O)Cc1ccc(C(F)(F)F)cc1", "reactions_kcal_mol": [{"product": "C=C1C=CC(C(F)(F)F)=CC1O/C=N/CC(C)=O", "reaction_energy": 48.5, "barrier": 72.5, "error": 1.3, "type": "[3,3] sigmatropic shift"}]}

* * *

{"reactant": "CC(=O)CCN(C=O)CCC#N", "reactions_kcal_mol": [{"product": "C=CC#N.CC(=O)CCNC=O", "reaction_energy": 19.4, "barrier": 79.6, "error": 0.8}, {"product": "CCC(C)=O.N#CCCN=C=O", "reaction_energy": 11.7, "barrier": 91.7, "error": 0.8}, {"product": "CC(=O)CCN=C=O.CCC#N", "reaction_energy": 9.2, "barrier": 94.8, "error": 0.8}]}

* * *

{"reactant": "C#CCCN(C=O)CC(C)C", "reactions_kcal_mol": [{"product": "C#CCC/N=C/O.C=C(C)C", "reaction_energy": 29.7, "barrier": 66.8, "error": 0.8}, {"product": "C#CCCNCC(C)C.[C-]#[O+]", "reaction_energy": 17.1, "barrier": 85.4, "error": 0.8, "type": "loss of carbon monoxide"}, {"product": "C#CCCNC=O.C=C(C)C", "reaction_energy": 17.6, "barrier": 87.9, "error": 0.8}, {"product": "C=C=CCC(C)C.C=NC=O", "reaction_energy": 30.6, "barrier": 100.5, "error": 0.8}, {"product": "C#CC/C=N\\CC(C)C.C=O", "reaction_energy": 44.3, "barrier": 101.6, "error": 0.8, "type": "loss of formaldehyde"}]}